Computed reactions, easiest found (electronic energies, gas phase; products apart; closed-shell steps only)

Start: C=CNC(C)=S
* C=C/N=C(\C)S, barrier 152 ± 2 kJ/mol, reaction energy 47 ± 2 kJ/mol
* C=CNC(=C)S, barrier 247 ± 2 kJ/mol, reaction energy 76 ± 2 kJ/mol
* C=C([S-])/[NH+]=C\C, barrier 270 ± 2 kJ/mol, reaction energy 136 ± 2 kJ/mol
* C/C=N/C(C)=S, barrier 311 ± 2 kJ/mol, reaction energy 19 ± 2 kJ/mol
* CC1N=CCS1, barrier 313 ± 2 kJ/mol, reaction energy -18 ± 2 kJ/mol
* C#C.CC(=N)S, barrier 317 ± 2 kJ/mol, reaction energy 197 ± 2 kJ/mol
* C/C=N\C(C)=S, barrier 334 ± 2 kJ/mol, reaction energy 25 ± 2 kJ/mol
* C.C=CN=C=S, barrier 374 ± 2 kJ/mol, reaction energy 57 ± 2 kJ/mol

---

Start: NC/C(N)=C(/Cl)CN
* Cl.NC=C=C(N)CN, barrier 271 ± 2 kJ/mol, reaction energy 125 ± 2 kJ/mol
* NC[C@H](Cl)[C@]1(N)CN1, barrier 276 ± 2 kJ/mol, reaction energy 47 ± 2 kJ/mol
* Cl.N=C=C(CN)CN, barrier 321 ± 2 kJ/mol, reaction energy 113 ± 2 kJ/mol
* N=C(CN)/C(Cl)=C/N.[H][H], barrier 359 ± 2 kJ/mol, reaction energy 100 ± 2 kJ/mol

---

Start: CC(C)=NC(=O)C1=C(N)C1
* CC(C)=N/C(O)=C1\CC1=N, barrier 104 ± 3 kJ/mol, reaction energy 51 ± 3 kJ/mol
* CC(C)=[NH+]/C([O-])=C1/CC1=N, barrier 106 ± 3 kJ/mol, reaction energy 75 ± 3 kJ/mol
* CC(C)=N/C(O)=C1C=C/1N, barrier 230 ± 3 kJ/mol, reaction energy 107 ± 3 kJ/mol
* CC(=C=N)C(=O)N=C(C)C, barrier 306 ± 3 kJ/mol, reaction energy -114 ± 3 kJ/mol

---

Start: C[C@H](F)O[C@@H]1C=CO1
* CC(F)O/C=C/C=O, barrier 65 ± 2 kJ/mol, reaction energy -109 ± 2 kJ/mol
* CC(F)O/C=C\C=O, barrier 118 ± 2 kJ/mol, reaction energy -101 ± 2 kJ/mol
* C1=COC1.CC(=O)F, barrier 235 ± 2 kJ/mol, reaction energy 1 ± 2 kJ/mol
* C=COC1C=CO1.F, barrier 238 ± 2 kJ/mol, reaction energy 91 ± 2 kJ/mol
* C#C.CC(F)OC=O, barrier 248 ± 2 kJ/mol, reaction energy 10 ± 2 kJ/mol

---

Start: C[C@@]12C=C(F)S[C@@H](O1)O2
* C/C(=C/C(F)=S)OC=O, barrier 72 ± 3 kJ/mol, reaction energy -97 ± 3 kJ/mol

---

Start: C=C(F)C(=C=NC)OCCl
* C=C(F)[C-](/C=N\C)/[O+]=C/Cl, barrier 177 ± 3 kJ/mol, reaction energy 129 ± 9 kJ/mol
* CC/C(F)=C(\C#N)OCCl, barrier 185 ± 9 kJ/mol, reaction energy -151 ± 3 kJ/mol
* C=N[C]/C(OCCl)=C(\C)F, barrier 219 ± 3 kJ/mol, reaction energy 54 ± 3 kJ/mol
* C=C(F)C#CNC.O=CCl, barrier 219 ± 3 kJ/mol, reaction energy 30 ± 3 kJ/mol
* CN=C=C=C(C)F.O=CCl, barrier 227 ± 3 kJ/mol, reaction energy 12 ± 3 kJ/mol